Calculated reactions and barriers (gas phase, electronic energies; relative to separate molecules; ±0.04 eV)

CCOC[PH:3]N.C[C:1](N1CC1)=[O:2] → CCOC[P:3](N)[O:2][CH:1](C)N1CC1 (addition): broken P3–H4; formed C1–H4, O2–P3; activation energy 1.96 eV, reaction energy -0.79 eV